Isomers, calculated energies in kcal/mol (electronic energies, gas phase; best shapes found; from a machine-learned potential, ±0.6 kcal/mol)

isomer,energy
COCOC(=[NH2+])CC=O,0.0
COCOC(=[NH2+])C1CO1,24.1
COC[OH+]C(=N)C1CO1,64.2

isomer,energy
N#CCc1cc[nH]n1,0.0
N#CCc1ccn[nH]1,1.8
N#CCC(=N)C=C=N,24.3
N#CCC1C=CN=N1,29.3
N=C1CC2=CC=NN12,34.6
C1=NC1c1ccn[nH]1,42.9

isomer,energy
CC(C)(S)CC(Br)CN,0.0
CC(C)(CS)C(Br)CN,0.5
C[C@H](CN)[C@@](C)(Br)CS,0.9
CC(C)(Br)C(CN)CS,4.1
CC(C)(CS)[C-](Br)C[NH3+],63.3

isomer,energy
ClCc1cc[nH]n1,0.0
ClCc1ccn[nH]1,1.1
ClCC1=CCN=N1,26.9
Cl/C=C1\C=CNN1,33.9

isomer,energy
FCc1cc[nH]n1,0.0
FCc1ccn[nH]1,1.0
FCC1=CCN=N1,26.9
F/C=C1\C=CNN1,36.7
FCC1=N[NH2+][C-]=C1,70.9

isomer,energy
OB(O)c1ccn[nH]1,0.0
OB(O)c1cc[nH]n1,2.6
N=C=CC(=N)B(O)O,28.6
OB(O)C1C=CN=N1,29.0
N=C(B(O)O)C1C=N1,48.6